Calculated reactions, lowest barriers found (gas phase, electronic energies; relative to the pair in contact; products in contact; closed-shell steps only; machine-learned potential)

C=[N+]([O-])[O-].O=C1C=C(c2ccco2)C(=O)N1

| product | reaction energy (kcal/mol) | barrier (kcal/mol) | kind |
|---|---|---|---|
| O=C1NC([O-])=CC1(C[N+](=O)[O-])c1ccco1 | -10.8 ± 1.1 | 4.8 ± 1.1 | addition |

---

CS(=O)CO.O=[N+]=O

| product | reaction energy (kcal/mol) | barrier (kcal/mol) | kind |
|---|---|---|---|
| C=[S+]CO.O=[N+]([O-])O | -3.2 ± 0.6 | 46.9 ± 0.6 |  |

---

COc1ccc(CO)cc1.O=[N+]=O

| product | reaction energy (kcal/mol) | barrier (kcal/mol) | kind |
|---|---|---|---|
| C=C1C=CC(=[O+]C)C=C1.O=[N+]([O-])O | -14.3 ± 0.9 | 8.4 ± 0.9 | substitution at oxygen |

---

CCCO.[Br-]

| product | reaction energy (kcal/mol) | barrier (kcal/mol) | kind |
|---|---|---|---|
| CCCBr.[OH-] | 55.9 ± 0.4 | 58.9 ± 0.3 | substitution at carbon |

---

O=C(O)CO.[O-]O

| product | reaction energy (kcal/mol) | barrier (kcal/mol) | kind |
|---|---|---|---|
| OO.[O-]/C(O)=C\O | -5.5 ± 0.3 | 5.1 ± 0.3 | hydrogen transfer between molecules |
| OO.[O-]/C(O)=C/O | -3.3 ± 0.3 | 12.2 ± 0.3 | hydrogen transfer between molecules |

---

C[C+](C)C.OCc1ccc(Cl)cc1

| product | reaction energy (kcal/mol) | barrier (kcal/mol) | kind |
|---|---|---|---|
| CC(C)(C)C1C=C(CO)[CH+]C=C1Cl | 1.9 ± 0.9 | 4.6 ± 0.9 | addition |

---

C=[NH2+].OCC1CC1

| product | reaction energy (kcal/mol) | barrier (kcal/mol) | kind |
|---|---|---|---|
| [NH3+]COCC1CC1 | -8.7 ± 0.5 | 19.2 ± 0.5 | addition |
| C=[NH2+].CCC1CO1 | -2.5 ± 0.5 | 33.1 ± 0.5 |  |
| C=[NH+]CCCCO | -30.3 ± 0.5 | 41.2 ± 0.5 |  |

---

OCc1ccc(Cl)cc1.[F-]

| product | reaction energy (kcal/mol) | barrier (kcal/mol) | kind |
|---|---|---|---|
| OCc1ccc(F)cc1.[Cl-] | -47.9 ± 0.7 | 1.1 ± 0.7 | substitution at carbon |
| FCc1ccc(Cl)cc1.[OH-] | 8.7 ± 0.7 | 16.6 ± 0.7 | substitution at carbon |
| C#C/C=C\C(=C/F)CO.[Cl-] | 18.4 ± 0.7 | 66.3 ± 0.7 |  |
| C#C/C=C\C(=C\F)CO.[Cl-] | 17.0 ± 0.7 | 69.6 ± 0.7 |  |